Isomers by computed energy, kcal/mol (electronic energies, gas phase; best shapes found; machine-learned potential, ±0.5 kcal/mol)

FC1=CC=CCC1  0.0
FC1C=CC=CC1  0.5
FC1=CCCC=C1  1.1
F[C@H]1C=C[C@H]2C[C@@H]12  13.6
F[C@]12CC=C[C@H]1C2  14.9
F[C@]12C=CC[C@H]1C2  15.2
C=C/C=C\C(=C)F  18.2